Isomers by computed energy, kcal/mol (gas phase, electronic energies; best shapes found; from a machine-learned potential, ±0.7 kcal/mol)

O=C=C/C=C1\NCC1=O < O=C=CC#CNCC=O < O=C1C/C1=C1/NCC1=O < O=C1C=C1C1=C(O)CN1 < O=C1C=C1[C@]12NC[C@H]1O2 < [O-]C1=CC/1=C1/[NH+]=CC1O
0.0, 21.5, 30.5, 38.2, 55.5, 67.1

C=[N+](C)[B-]1(Cl)OCSCC1=O < CN(CCl)B1OCSCC1=O < C=C(O)B(OC=S)N(C)CCl < CN(BC(=O)CSC=O)CCl < CN(CCl)B1OC[S+]2[CH-]C12O
0.0, 5.2, 19.2, 41.0, 58.1